Easiest reactions found, calculated (electronic energies, gas phase; relative to separate molecules; products apart, ions in contact; closed-shell steps only; from a machine-learned potential)

{
  "reactant": "O=C1OC=C2CN12",
  "reactions_kcal_mol": [
    {
      "product": "C=C(C=O)N=C=O",
      "barrier": 21.2,
      "reaction_energy": -55.1,
      "error": 2.1
    }
  ]
}

---

{
  "reactant": "C=C(C)/C=C/O.F[C@H]1[C@@H](F)[C@@H]1Cl",
  "reactions_kcal_mol": [
    {
      "product": "CC1=C[C@H](O)[C@H](Cl)[C@@H](F)[C@@H](F)C1",
      "barrier": 46.1,
      "reaction_energy": -58.2,
      "error": 2.2
    },
    {
      "product": "CC1=C[C@H](O)[C@@H](F)[C@@H](F)[C@H](Cl)C1",
      "barrier": 47.4,
      "reaction_energy": -59.8,
      "error": 2.2
    },
    {
      "product": "CC(C)=C[C@H](O)[C@@]1(F)[C@H](F)[C@H]1Cl",
      "barrier": 48.4,
      "reaction_energy": -22.6,
      "error": 0.8,
      "type": "addition"
    },
    {
      "product": "CC(C)=C[C@H](O)[C@]1(F)[C@@H](F)[C@@H]1Cl",
      "barrier": 52.6,
      "reaction_energy": -22.5,
      "error": 0.9,
      "type": "addition"
    },
    {
      "product": "C/C(=C/CO)C[C@]1(F)[C@@H](F)[C@@H]1Cl",
      "barrier": 59.8,
      "reaction_energy": -20.7,
      "error": 0.8,
      "type": "addition"
    }
  ]
}

---

{
  "reactant": "CCN1CC(N)=C1C",
  "reactions_kcal_mol": [
    {
      "product": "C=C(N)/C(C)=N/CC",
      "barrier": 29.5,
      "reaction_energy": -22.4,
      "error": 0.6,
      "type": "ring opening"
    },
    {
      "product": "C=C(N)/C(C)=N\\CC",
      "barrier": 38.3,
      "reaction_energy": -17.2,
      "error": 0.6,
      "type": "ring opening"
    },
    {
      "product": "C=C.CC1=NCC1N",
      "barrier": 54.3,
      "reaction_energy": 15.8,
      "error": 0.6,
      "type": "loss of ethylene"
    },
    {
      "product": "CCN(C)C(C)=C=N",
      "barrier": 93.8,
      "reaction_energy": 3.5,
      "error": 0.6
    }
  ]
}

---

{
  "reactant": "COCC(N)=C=C(O)OOS",
  "reactions_kcal_mol": [
    {
      "product": "COCC(N)=C=C([O-])O.O=[SH+]",
      "barrier": 1.6,
      "reaction_energy": -36.4,
      "error": 2.1,
      "type": "dissociation"
    },
    {
      "product": "COC/C(N)=C(/[SH]=O)C(=O)O",
      "barrier": 6.3,
      "reaction_energy": -106.8,
      "error": 0.8,
      "type": "[2,3] sigmatropic shift"
    }
  ]
}

---

{
  "reactant": "C=CN1OC1C(=S)Br",
  "reactions_kcal_mol": [
    {
      "product": "C/C=N\\C(=O)C(=S)Br",
      "barrier": 26.3,
      "reaction_energy": -61.9,
      "error": 2.1
    },
    {
      "product": "S=C(Br)C1N=CCO1",
      "barrier": 28.2,
      "reaction_energy": -57.0,
      "error": 2.1,
      "type": "[1,3] shift of a group"
    },
    {
      "product": "O=C/N=C\\CC(=S)Br",
      "barrier": 34.8,
      "reaction_energy": -59.0,
      "error": 2.1
    }
  ]
}

---

{
  "reactant": "FCC1CSCNO1",
  "reactions_kcal_mol": [
    {
      "product": "C=NOC(CF)CS",
      "barrier": 55.6,
      "reaction_energy": 8.1,
      "error": 0.6
    },
    {
      "product": "[O-][NH+]1CSCC1CF",
      "barrier": 56.3,
      "reaction_energy": 12.6,
      "error": 2.1,
      "type": "[1,2] shift of a group"
    },
    {
      "product": "NCSCC(=O)CF",
      "barrier": 58.7,
      "reaction_energy": -32.3,
      "error": 2.1
    },
    {
      "product": "N=CSCC(O)CF",
      "barrier": 66.4,
      "reaction_energy": -32.1,
      "error": 0.6
    },
    {
      "product": "C=C1CSCNO1.F",
      "barrier": 67.8,
      "reaction_energy": 11.4,
      "error": 0.6,
      "type": "loss of hydrogen fluoride"
    },
    {
      "product": "ONCSC/C=C\\F",
      "barrier": 76.7,
      "reaction_energy": 13.2,
      "error": 0.6
    },
    {
      "product": "N[C@H]1O[C@H](CF)CS1",
      "barrier": 78.3,
      "reaction_energy": -37.1,
      "error": 0.6
    }
  ]
}

---

{
  "reactant": "CC1=C(NC(=O)CS)NN1",
  "reactions_kcal_mol": [
    {
      "product": "CC(=N)C(=N)NC(=O)CS",
      "barrier": 26.0,
      "reaction_energy": -45.6,
      "error": 0.7,
      "type": "ring opening"
    },
    {
      "product": "CC1[N-]N/C1=[NH+]/C(=O)CS",
      "barrier": 47.8,
      "reaction_energy": 21.9,
      "error": 0.7,
      "type": "[1,2] hydrogen shift"
    },
    {
      "product": "CC1=[NH+][N-]C1NC(=O)CS",
      "barrier": 48.1,
      "reaction_energy": 19.7,
      "error": 0.7,
      "type": "[1,2] hydrogen shift"
    },
    {
      "product": "CC1=C(/N=C(\\[O-])CS)[NH2+]N1",
      "barrier": 68.1,
      "reaction_energy": 22.1,
      "error": 0.7,
      "type": "[1,3] hydrogen shift"
    },
    {
      "product": "C[C@]12NN=C1N[C@H](CS)O2",
      "barrier": 83.7,
      "reaction_energy": 24.5,
      "error": 0.7
    }
  ]
}

---

{
  "reactant": "CCC(Cl)=C1CC(C)C1",
  "reactions_kcal_mol": [
    {
      "product": "CC=C=C1CC(C)C1.Cl",
      "barrier": 65.3,
      "reaction_energy": 32.1,
      "error": 0.6,
      "type": "loss of hydrogen chloride"
    }
  ]
}

---

{
  "reactant": "C=CC/C(C)=C(/N)CC",
  "reactions_kcal_mol": [
    {
      "product": "C/C=C(/N)[C@]1(C)C[C@@H]1C",
      "barrier": 46.4,
      "reaction_energy": 3.6,
      "error": 0.6
    },
    {
      "product": "CC[C@]1(N)C[C@@H]2C[C@@]21C",
      "barrier": 64.5,
      "reaction_energy": 12.1,
      "error": 2.1
    },
    {
      "product": "C#C.C=C(C)C(N)CC",
      "barrier": 74.4,
      "reaction_energy": 42.1,
      "error": 0.7,
      "type": "loss of acetylene"
    }
  ]
}

---

{
  "reactant": "C[C@]1(F)C[C@@H](C=O)CS1",
  "reactions_kcal_mol": [
    {
      "product": "C=C1CC(C=O)CS1.F",
      "barrier": 48.1,
      "reaction_energy": 16.2,
      "error": 0.7,
      "type": "loss of hydrogen fluoride"
    },
    {
      "product": "CC1=CC(C=O)CS1.F",
      "barrier": 51.6,
      "reaction_energy": 13.3,
      "error": 0.6,
      "type": "loss of hydrogen fluoride"
    },
    {
      "product": "C=C(C=O)CC(C)(F)S",
      "barrier": 69.4,
      "reaction_energy": 15.9,
      "error": 0.6
    },
    {
      "product": "C/C(F)=C/C(C=O)CS",
      "barrier": 79.0,
      "reaction_energy": 18.9,
      "error": 2.1
    },
    {
      "product": "CC(=S)CC(C=O)CF",
      "barrier": 84.4,
      "reaction_energy": 18.3,
      "error": 0.7
    }
  ]
}

---

{
  "reactant": "C#CC(=C=O)C(O)C(C)=O",
  "reactions_kcal_mol": [
    {
      "product": "C=C=C=C=O.CC(=O)C=O",
      "barrier": 48.9,
      "reaction_energy": 24.5,
      "error": 0.4
    },
    {
      "product": "C=C=C1C(=O)O[C@]2(C)O[C@H]12",
      "barrier": 52.9,
      "reaction_energy": -10.9,
      "error": 0.4
    },
    {
      "product": "O=C1C2=C1C(O)C(=O)CC2",
      "barrier": 57.8,
      "reaction_energy": -1.3,
      "error": 2.0
    },
    {
      "product": "C[C@]12OC=C=C(C1=O)[C@@H]2O",
      "barrier": 58.3,
      "reaction_energy": 50.6,
      "error": 0.5
    },
    {
      "product": "C[C@]12C=C=C(C(=O)O1)[C@@H]2O",
      "barrier": 64.2,
      "reaction_energy": 40.2,
      "error": 0.6
    },
    {
      "product": "C#CC=C=O.CC(=O)C=O",
      "barrier": 67.9,
      "reaction_energy": 20.4,
      "error": 0.4
    }
  ]
}

---

{
  "reactant": "CC1(Cl)CCNCN1",
  "reactions_kcal_mol": [
    {
      "product": "CC1=[NH+]CNCC1.[Cl-]",
      "barrier": 15.7,
      "reaction_energy": 4.6,
      "error": 0.6,
      "type": "dissociation"
    },
    {
      "product": "CC1=CCNCN1.Cl",
      "barrier": 21.3,
      "reaction_energy": 18.6,
      "error": 0.6,
      "type": "loss of hydrogen chloride"
    },
    {
      "product": "C=C1CCNCN1.Cl",
      "barrier": 24.4,
      "reaction_energy": 20.7,
      "error": 0.6,
      "type": "loss of hydrogen chloride"
    },
    {
      "product": "CC(=N)CCNCCl",
      "barrier": 53.7,
      "reaction_energy": 10.7,
      "error": 0.6
    },
    {
      "product": "C=NC(C)(Cl)CCN",
      "barrier": 58.2,
      "reaction_energy": 14.7,
      "error": 0.6
    },
    {
      "product": "C=NCCC(C)(N)Cl",
      "barrier": 70.0,
      "reaction_energy": 10.0,
      "error": 0.6
    }
  ]
}